Addition: 6 computed examples (gas phase, no zero-point energy; relative to separate molecules; closed-shell steps only; ±0.7 kcal/mol)

barrier, reaction energy in kcal/mol
- C/N=C/F.C=P → C=NC(F)CP: 23, -23
- Br.C#CC/C=N/C → C=C(Br)C/C=N/C: 35, -32
- Br.C/N=C/c1ccc(N)cc1 → C/N=C/C1=CC=C(N)C(Br)C1: 40, 7
- C/N=C/OC(F)(F)F.O=CO → C=NC(OC(F)(F)F)C(O)O: 51, 3
- C/N=C/c1cccs1.N → C/N=C/C1(N)CC=CS1: 61, 4
- C1=NOCON1.C1S[C@H]2P[C@@H]12 → C1ONCN(P2[C@H]3CS[C@H]32)O1: 68, -17